Loss of hydrogen, calculated (gas phase, no zero-point energy; products apart, ions in contact; closed-shell steps only; from a machine-learned potential)

(barrier, reaction energy; kJ/mol)
CC(C)/C=C(\O)S>>CC(C)=CC(=O)S.[H][H]  228 ± 2  56 ± 2
CCC(C)(C)CCN=N>>CCC(C)(C)CC=[N+]=[N-].[H][H]  238 ± 3  122 ± 3
CC1=C(O)CO[SiH]1C>>C=C1C(=O)CO[SiH]1C.[H][H]  266 ± 2  132 ± 2
C=CC1ONC(=O)O1>>C=CC(=O)ON=C=O.[H][H]  279 ± 2  140 ± 2
CC(C)(N)C/C(O)=C\O>>CC(C)(N)/C=C(/O)C=O.[H][H]  298 ± 3  106 ± 3
SC1=CCC=C(S)C1>>S=C1C=CC=C(S)C1.[H][H]  305 ± 2  107 ± 2
N[C@H](CCO)[C@@H](N)O>>N=C(CCO)C(N)O.[H][H]  323 ± 2  129 ± 2
OCCC(S)Br>>OCC(Br)C=S.[H][H]  389 ± 2  139 ± 2
C=C(C)/C(CN)=C(/C)CC>>CC1=C(C)C(CN)=C(C)C1.[H][H]  415 ± 9  37 ± 3
CC(C)(C)[NH2+]CC#N>>CC(C)(C)/[NH+]=C/C#N.[H][H]  416 ± 2  153 ± 2
C#CC1CSSC1>>C#CC(C=S)C=S.[H][H]  421 ± 2  242 ± 2